Loss of hydrogen chloride, calculated barrier and reaction energy (gas phase, electronic energies; products apart; closed-shell steps only)

(barrier, reaction energy; kcal/mol)
ClC[C@H]1CNC[C@H](Cl)S1>>C=C1CNCC(Cl)S1.Cl  62.3 ± 0.6  17.1 ± 0.6
CCSC(Cl)/C(O)=N\C>>C=N/C(O)=C/SCC.Cl  43.9 ± 0.6  15.7 ± 0.6
CC#C[C@H](N)[C@@](C)(Cl)CC>>CC#CC(N)/C(C)=C/C.Cl  48.7 ± 0.7  20.8 ± 0.7
CC=C=C(Cl)C1C[SiH2]1>>C=CC#CC1C[SiH2]1.Cl  44.4 ± 0.7  15.9 ± 0.6
CCC(Cl)CBr>>CC/C=C\Br.Cl  61.1 ± 0.4  21.1 ± 0.4
C/C=C(/N)[C@H](O)O[C@@H](N)Cl>>C/C=C(/N)C(O)OC=N.Cl  51.2 ± 0.7  6.7 ± 0.7
C[C@H]1[C@H](S)C[C@](N)(Cl)[C@@H]1C>>CC1=C(N)C[C@@H](S)[C@@H]1C.Cl  74.4 ± 0.7  15.6 ± 0.7
CNCCl>>C=NC.Cl  26.6 ± 0.3  18.4 ± 0.3
C#C[C@]1(OC)C[C@H]1Cl>>C#CC1(OC)C=C1.Cl  81.6 ± 0.6  37.4 ± 0.6
C=C(C)[C@](Cl)(C(C)C)[C@@H](O)F>>C=C(C)C(=C(C)C)C(O)F.Cl  53.1 ± 0.8  15.5 ± 0.8
O/N=C\Cl>>C#[N+][O-].Cl  43.4 ± 0.3  25.9 ± 0.3
CC[Si@]1(F)CO[C@H](C)[C@]1(C)Cl>>C=C1[C@@H](C)OC[Si@@]1(F)CC.Cl  51.9 ± 0.8  20.4 ± 0.8